Isomers by computed energy, eV (electronic energies, gas phase; best shapes found; ±0.03 eV)

O=C(C[SiH3])/N=C/C1CC1 < CCC=C=NC(=O)C[SiH3] < O=C(C[SiH3])NC=C1CC1
0.00, 0.14, 0.27

---

CC1(C)O[C@H](Cl)P[C@@H]1O < CC(C)(O)C(O)/P=C/Cl < CC(C)(C=O)OC(P)Cl
0.00, 0.57, 0.62

---

O=[N+]([O-])c1ccc(C(F)F)cc1 < O=NOc1ccc(C(F)F)cc1 < [O-][N+]1=C2C=CC(C(F)F)=CC2O1
0.00, 0.04, 2.40

---

CC(=N)CC(N)NC=O < CC1=C[C@H](N)N[C@H](O)N1 < C=C1C[C@H](N)N[C@H](O)N1 < CC(=N)CC(N)/N=C/O
0.00, 0.42, 0.45, 0.48

---

CC(F)(CS)CC=O < C[C@]1(F)CO[C@@H](S)C1 < CC(F)(CO)CC=S < CC(F)(/C=C\S)CO
0.00, 0.09, 0.51, 0.56

---

OC1([SiH3])N=CCO1 < CC1[SiH2]C(=O)N1O < C=CN(O)C(=O)[SiH3] < C=CN(O)C(O)=[SiH2]
0.00, 0.93, 1.19, 2.76

---

CC1CCC(=O)N=C(C#N)O1 < CC(=O)CCC(=O)/N=C/C#N < C=C1CCC(O)(/N=C/C#N)O1 < C=C(O)CCC(=O)/N=C/C#N
0.00, 0.04, 0.59, 0.65

---

C/C=C1/[C@H](C)CC[C@H]1N < CC[C@@]12N[C@@H]1CC[C@H]2C < C=CC(N)/C(=C/C)CC
0.00, 0.30, 0.76

---

CS(=O)CC(=O)/N=C/F < [CH2-][S+]1CC(=O)NC(F)O1 < C[S+](O)/C=C([O-])/N=C/F < CS(=O)/C=C(O)\N=C\F < [CH2-][S+](C)OC(F)N=C=O < [CH2-][S+](C)OC(=O)/N=C/F < [CH2-][S+](O)CC(=O)/N=C/F
0.00, 0.29, 0.52, 0.56, 0.73, 0.74, 1.22

---

C=CC/C=N/C(=O)CS < SCC1=N[C@H]2C[C@@H]2CO1 < C=CC[CH-][N+]#CCSO
0.00, 1.76, 2.43